Computed reactions and barriers (gas phase, electronic energies; relative to separate molecules; ±0.8 kcal/mol)

C=C(N)C(=[O:3])[SH:4].CC(S)=[C:1]=[C:2]=O → C=C(N)C([O:3][C:2](=O)/[CH:1]=C(\C)S)=[S:4] (addition): broken S4–H5; formed C1–H5, C2–O3; Ea = 7 kcal/mol, ΔE -33 kcal/mol

C[C:1](S)=[C:2]=C=O.NC(C(S)=[O:4])=[CH2:3] → C[C:1]1(S)[C:2](=C=O)[CH2:3]C(N)=C(S)[O:4]1 ([4+2] cycloaddition): formed C1–O4, C2–C3; Ea = 16 kcal/mol, ΔE -24 kcal/mol

C[C:1](S)=[C:2]=C=O.O=C(S)C(=[CH2:3])[NH2:4] → C[C:1](S)([CH:2]=C=O)[CH2:3]C(C(=O)S)=[NH:4] (addition): broken N4–H5; formed C1–C3, C2–H5; Ea = 29 kcal/mol, ΔE -30 kcal/mol

C=C(N)[C:2](S)=[O:3].CC(=C=C=O)[SH:1] → C=C(N)[C:2](S)([S:1]C(C)=C=C=O)[OH:3] (addition): broken S1–H4; formed S1–C2, H4–O3; Ea = 36 kcal/mol, ΔE 1 kcal/mol